Computed reactant, transition state and product (electronic energies, gas phase; ±0.7 kcal/mol)

C=NC(C)(F)OC → C=NC(=C)OC.F (loss of hydrogen fluoride)

15
reactant, positions in Å
C -0.598 -0.833 1.793
N -0.175 0.163 1.132
C -0.336 0.162 -0.303
C -1.412 1.130 -0.715
F -0.708 -1.111 -0.758
O 0.834 0.509 -0.927
C 1.973 -0.240 -0.517
H -1.060 -1.703 1.335
H -0.492 -0.809 2.872
H -1.458 1.156 -1.800
H -1.172 2.117 -0.336
H -2.367 0.804 -0.312
H 1.785 -1.309 -0.599
H 2.248 0.012 0.505
H 2.772 0.039 -1.195

15
transition state, 43 kcal/mol above the reactant
C -0.348 -0.515 1.815
N 0.125 0.467 1.161
C -0.088 0.716 -0.147
C -1.321 1.244 -0.632
F -1.452 -1.298 -0.518
O 0.851 0.478 -1.005
C 1.829 -0.521 -0.656
H -0.940 -1.267 1.282
H -0.133 -0.557 2.876
H -1.245 1.725 -1.598
H -1.905 1.775 0.109
H -1.706 0.100 -0.739
H 1.310 -1.467 -0.522
H 2.359 -0.227 0.246
H 2.502 -0.565 -1.502

15
product, 18 kcal/mol relative to the reactant
C -0.519 -0.207 1.891
N 0.287 0.498 1.206
C -0.027 0.746 -0.139
C -1.210 1.232 -0.558
F -1.742 -1.698 -0.872
O 0.981 0.577 -1.013
C 1.977 -0.385 -0.664
H -1.402 -0.682 1.465
H -0.311 -0.346 2.945
H -1.338 1.502 -1.595
H -1.967 1.496 0.160
H -1.585 -0.778 -0.862
H 1.532 -1.374 -0.556
H 2.484 -0.105 0.255
H 2.675 -0.389 -1.493

Bond lengths, start to saddle to product (Å; atoms in order): C3-F5 1.40, 2.46, 3.07; C4-H12 1.09, 1.21, 2.07; F5-H12 2.57, 1.44, 0.93


C=C(S)N1CN=NC1C(C)C → C=C([S-])[NH+]1CN=NC1C(C)C ([1,3] hydrogen shift)

24
reactant, positions in Å
C -0.361 -2.416 -0.689
C -1.140 -1.359 -0.968
S -2.375 -1.555 -2.226
N -1.069 -0.094 -0.388
C -2.295 0.638 -0.094
N -2.112 1.169 1.263
N -0.993 0.889 1.715
C -0.176 0.132 0.745
C 1.073 0.943 0.398
C 1.937 1.149 1.636
C 1.866 0.266 -0.711
H 0.366 -2.410 0.107
H -0.443 -3.303 -1.294
H -2.111 -0.405 -2.861
H -2.458 1.492 -0.754
H -3.182 0.007 -0.112
H 0.109 -0.805 1.232
H 0.721 1.915 0.036
H 1.385 1.636 2.437
H 2.806 1.757 1.391
H 2.298 0.188 2.008
H 2.711 0.890 -1.000
H 1.252 0.085 -1.591
H 2.263 -0.692 -0.369

24
transition state, 30 kcal/mol above the reactant
C -1.167 -2.581 -0.070
C -1.239 -1.502 -0.853
S -1.488 -1.207 -2.547
N -1.105 -0.120 -0.331
C -2.329 0.387 0.325
N -1.878 1.024 1.564
N -0.656 0.907 1.725
C -0.007 0.179 0.620
C 1.116 1.000 -0.001
C 2.133 1.394 1.064
C 1.787 0.214 -1.121
H -1.015 -2.492 0.997
H -1.264 -3.568 -0.492
H -1.123 0.126 -1.626
H -2.836 1.124 -0.294
H -3.013 -0.424 0.569
H 0.394 -0.753 1.026
H 0.659 1.904 -0.416
H 1.683 1.988 1.855
H 2.939 1.967 0.608
H 2.573 0.503 1.515
H 2.571 0.815 -1.578
H 1.088 -0.083 -1.902
H 2.249 -0.691 -0.721

24
product, 17 kcal/mol relative to the reactant
C -1.168 -2.498 -0.090
C -1.244 -1.492 -0.980
S -1.529 -1.366 -2.643
N -1.107 -0.088 -0.377
C -2.349 0.369 0.312
N -1.897 0.997 1.553
N -0.673 0.889 1.715
C -0.011 0.179 0.611
C 1.126 0.982 -0.002
C 2.147 1.348 1.068
C 1.775 0.188 -1.133
H -1.016 -2.336 0.968
H -1.291 -3.510 -0.436
H -0.967 0.465 -1.228
H -2.895 1.081 -0.297
H -2.971 -0.491 0.543
H 0.355 -0.775 0.991
H 0.692 1.905 -0.405
H 1.706 1.942 1.864
H 2.960 1.915 0.616
H 2.576 0.447 1.508
H 2.558 0.786 -1.596
H 1.068 -0.105 -1.910
H 2.230 -0.721 -0.738

Changing bonds at start, saddle and product (Å; atoms numbered as listed): S3-H14 1.34, 1.66, 2.38; N4-H14 2.70, 1.32, 1.03


C/C(F)=C(\C)C(=S)CCN → C/C(F)=C(C)/C([S-])=C\C[NH3+] ([1,3] hydrogen shift)

22
reactant, positions in Å
C -1.191 2.131 1.084
C -0.934 0.946 0.226
F -0.954 1.314 -1.081
C -0.753 -0.343 0.541
C -0.802 -0.817 1.967
C -0.566 -1.386 -0.501
S -1.326 -2.823 -0.351
C 0.394 -1.138 -1.636
C 1.786 -0.699 -1.147
N 2.080 0.671 -1.562
H -2.182 2.531 0.867
H -0.465 2.909 0.853
H -1.131 1.896 2.139
H -0.890 0.002 2.673
H 0.100 -1.381 2.203
H -1.645 -1.491 2.102
H 0.455 -2.054 -2.216
H -0.000 -0.361 -2.290
H 2.537 -1.347 -1.598
H 1.852 -0.847 -0.062
H 1.383 1.307 -1.197
H 2.975 0.967 -1.195

22
transition state, 48 kcal/mol above the reactant
C -1.248 2.036 1.253
C -0.956 0.919 0.321
F -0.989 1.366 -0.976
C -0.738 -0.377 0.535
C -0.682 -0.981 1.908
C -0.594 -1.360 -0.587
S -1.884 -2.367 -0.865
C 0.617 -1.385 -1.321
C 1.819 -0.572 -0.904
N 1.627 0.612 -1.838
H -2.251 2.419 1.063
H -0.547 2.857 1.099
H -1.189 1.718 2.289
H -0.771 -0.240 2.698
H 0.261 -1.516 2.040
H -1.485 -1.711 2.007
H 0.801 -2.279 -1.904
H 0.704 -0.172 -2.229
H 2.762 -1.051 -1.152
H 1.834 -0.239 0.131
H 1.194 1.406 -1.377
H 2.438 0.904 -2.373

22
product, 27 kcal/mol relative to the reactant
C -1.039 2.024 1.423
C -0.829 0.895 0.485
F -0.878 1.374 -0.826
C -0.674 -0.414 0.669
C -0.614 -1.021 2.041
C -0.625 -1.404 -0.455
S -2.005 -2.364 -0.618
C 0.525 -1.525 -1.209
C 1.650 -0.603 -1.116
N 1.415 0.591 -2.121
H -2.000 2.499 1.221
H -0.262 2.779 1.305
H -1.035 1.681 2.452
H -0.672 -0.286 2.839
H 0.316 -1.581 2.151
H -1.434 -1.730 2.141
H 0.566 -2.307 -1.956
H 1.263 0.196 -3.045
H 2.605 -1.025 -1.425
H 1.745 -0.105 -0.154
H 0.539 1.036 -1.824
H 2.168 1.276 -2.157

Changing bonds at start, saddle and product (Å; atoms numbered as listed): C8-H18 1.09, 1.52, 2.62; N10-H18 2.43, 1.27, 1.02